Loss of hydrogen fluoride, calculated (gas phase, electronic energies; closed-shell steps only; ±0.6 kcal/mol)

(barrier; kcal/mol)
- C=C1CC(C)(F)N1 → C=C1CC(=C)N1.F: 48.2
- C[C@H]1N(N)C[C@@]1(O)F → CC1C(=O)CN1N.F: 45.5
- C=NNS[C@](F)(Cl)[C@H](C)C=S → C=NNS/C(Cl)=C(/C)C=S.F: 55.8
- CCCC(F)NCCO → CCC/C=N/CCO.F: 43.1
- C[C@H]1CC[C@](F)(N=N)N1 → CC1CCC(N=N)=N1.F: 42.3
- C[C@](F)(Cl)[C@@]1(C)C[C@H]1C=N → C=C(Cl)[C@@]1(C)C[C@H]1C=N.F: 64.9
- CO[C@H](N)[C@@](O)(F)/C(Cl)=N/O → COC(N)C(=O)/C(Cl)=N/O.F: 49.6
- CC[C@H](F)[C@@H](Cl)/C=C/O → C/C=C/C(Cl)/C=C/O.F: 64.3
- C=C=C(C)C(C)(O)F → C=C=C(C)C(=C)O.F: 51.6
- N#CSC(F)[SiH3] → F.N#CSC=[SiH2]: 69.8
- C[C@](O)(F)N1N[C@H]1S → CC(=O)N1NC1S.F: 32.9
- C=C=C(C)C(C)(O)F → C#C/C(C)=C(\C)O.F: 58.5
- C/C(=C(\O)F)N(C)C → CC(=C=O)N(C)C.F: 49.8
- NCCC1(F)CN1 → F.NCCC1=NC1: 52.7